Computed activation energies (electronic energies, gas phase; machine-learned potential)

O=CCSC(O)C(=O)CCl

| product | barrier (kcal/mol) | kind |
|---|---|---|
| O/C=C(\O)CCl.O=CC=S | 35.5 ± 0.7 |  |
| OC1=C(CCl)OC(O)CS1 | 40.5 ± 0.7 |  |
| O/C=C(/O)CCl.O=CC=S | 40.5 ± 0.7 |  |
| O=CC(=O)CCl.O=CCS | 53.9 ± 0.7 |  |
| O=C(CCl)[C@@H]1O[C@@H](O)CS1 | 59.2 ± 0.7 |  |

C=C(S)NCC

| product | barrier (kcal/mol) | kind |
|---|---|---|
| C=C([S-])[NH2+]CC | 31.8 ± 0.4 | [1,3] hydrogen shift |
| CCNC(C)=S | 41.2 ± 0.4 | [1,3] hydrogen shift |
| C=C.CC(=N)S | 54.0 ± 0.4 | loss of ethylene |
| CC/N=C(/C)S | 57.8 ± 0.4 | [1,3] hydrogen shift |
| C=C=NCC.S | 60.6 ± 0.4 | loss of hydrogen sulfide |
| C=C([SH2+])[N-]CC | 68.1 ± 0.4 | [1,3] hydrogen shift |

OC[N+]#CCC(F)(F)F

| product | barrier (kcal/mol) | kind |
|---|---|---|
| [OH2+]CN=C=CC(F)(F)F | 47.7 ± 0.6 | [1,5] hydrogen shift |
| OC/N=C(\F)C[C+](F)F | 51.0 ± 0.6 | [1,3] shift of a group |
| [OH+]=C/N=C/CC(F)(F)F | 59.2 ± 0.6 | [1,3] hydrogen shift |
| F.OC[N+]#CC=C(F)F | 64.8 ± 0.6 | loss of hydrogen fluoride |

C[C@H](Cl)C[C@@](C)(F)[C@@H](C)SN

| product | barrier (kcal/mol) | kind |
|---|---|---|
| C/C(=C\[C@H](C)Cl)[C@@H](C)SN.F | 51.2 ± 0.8 | loss of hydrogen fluoride |
| C=C(C[C@H](C)Cl)[C@@H](C)SN.F | 53.9 ± 0.8 | loss of hydrogen fluoride |
| CC(=S)[C@](C)(F)C[C@H](C)Cl.N | 56.5 ± 0.8 | loss of ammonia |

CC(=N)C(C)=C=C1CC1

| product | barrier (kcal/mol) | kind |
|---|---|---|
| CC1=C(C)NCCC#C1 | 49.9 ± 2.1 | [1,5] shift of a group |
| C/C(N)=C(\C)C1=C2CC21 | 60.6 ± 0.6 |  |
| C=C(C#CCC)C(C)=N | 60.8 ± 0.6 |  |
| C.CC(=C=C1CC1)C#N | 101.7 ± 0.7 | loss of methane |
| CC#N.CC=C=C1CC1 | 102.0 ± 0.7 |  |

ClC[C@@H]1OC[C@@H]2CON21

| product | barrier (kcal/mol) | kind |
|---|---|---|
| C=O.ClCC1N=CCO1 | 36.5 ± 2.1 | retro-[2+2] cycloaddition |
| C=C1OCC2CON12.Cl | 67.8 ± 0.6 | loss of hydrogen chloride |